Calculated start, saddle point and product (gas phase, electronic energies; ±0.5 kcal/mol)

C#CC(N)([O-])OC → C#CC(=N)[O-].CO (loss of methanol)

Reactant (Å):
C 1.8 0.1 -0.2
C 2.9 -0.1 -0.5
C 0.4 0.3 0.3
O 0.2 0.3 1.6
O -0.4 -0.8 -0.4
C -1.6 -1.1 0.2
H 4.0 -0.3 -0.8
H -1.4 -1.3 1.2
H -2.0 -2.0 -0.3
H -2.3 -0.2 0.1
N -0.1 1.6 -0.3
H -0.8 1.9 0.3
H -0.5 1.4 -1.2

Transition state (Å), 7 kcal/mol above it:
C 1.8 0.2 0.0
C 2.9 -0.1 -0.4
C 0.6 0.7 0.6
O 0.3 0.6 1.8
O -0.4 -0.9 -0.8
C -1.5 -1.2 -0.1
H 3.8 -0.4 -0.7
H -1.4 -1.5 0.9
H -2.1 -2.0 -0.6
H -2.2 -0.3 0.0
N -0.1 1.7 -0.1
H -1.0 1.9 0.3
H -0.3 1.1 -1.0

Product (Å), at -23 kcal/mol:
C 1.5 0.1 1.1
C 2.3 -0.8 0.8
C 0.6 1.2 1.4
O 0.7 1.6 2.6
O -0.8 0.2 -1.8
C -1.3 -1.1 -1.3
H 3.0 -1.6 0.6
H -0.5 -1.6 -0.8
H -1.6 -1.7 -2.2
H -2.1 -1.0 -0.7
N -0.2 1.5 0.5
H -0.8 2.3 0.8
H -0.6 0.7 -1.0

Changing bonds at start, saddle and product (Å; atoms numbered as listed): C3–O5 1.54, 2.35, 3.71; N11–H13 1.01, 1.02, 1.74; O5–H13 2.32, 2.01, 1.00


CN(C#CO)PCl → C[N+](/[C-]=C/O)=P\Cl ([1,4] hydrogen shift)

Reactant (Å):
C 1.2 -0.8 0.3
N -0.1 -0.5 -0.3
C -0.3 0.8 -0.6
C -0.4 2.0 -0.9
O -0.5 3.2 -1.4
P -1.5 -1.4 0.1
Cl -1.5 -1.3 2.2
H 1.4 -0.4 1.3
H 2.0 -0.4 -0.4
H 1.3 -1.9 0.3
H -0.7 3.8 -0.6
H -0.9 -2.6 0.1

Transition state (Å), 33 kcal/mol above it:
C -0.5 -1.7 0.4
N -0.4 -0.3 0.3
C -0.6 0.4 -0.8
C 0.2 1.3 -1.2
O 0.2 2.5 -1.9
P 0.5 0.8 1.3
Cl 1.7 -0.5 2.4
H -0.7 -2.0 1.5
H 0.4 -2.2 0.1
H -1.4 -2.0 -0.2
H -0.7 2.9 -1.8
H 1.3 1.1 -0.2

Product (Å), at +6 kcal/mol:
C -0.3 -1.6 0.5
N -0.1 -0.2 0.4
C -0.6 0.5 -0.6
C 0.2 1.4 -1.2
O -0.3 2.4 -2.1
P 0.8 0.7 1.6
Cl 1.4 -0.8 2.9
H -0.9 -1.9 1.4
H 0.6 -2.2 0.5
H -0.9 -1.9 -0.4
H -1.2 2.4 -2.0
H 1.3 1.3 -1.2

Changing bonds at start, saddle and product (Å; atoms numbered as listed): P6–H12 1.41, 1.63, 2.92; C4–H12 4.72, 1.52, 1.09


C=C(N)C(C)(ON)C(=O)Cl → C=C(N)/C(C)=C(/O)Cl.N=O

Reactant (Å):
C 0.3 1.5 -1.7
C 0.1 0.2 -1.2
N 0.1 -0.9 -2.0
C -0.1 -0.0 0.3
C -1.4 -0.8 0.5
O -0.0 1.3 0.9
N -0.2 1.2 2.3
C 1.1 -0.9 0.7
O 1.1 -2.1 0.7
Cl 2.6 0.0 1.1
H 0.3 2.3 -1.1
H 0.4 1.6 -2.8
H 0.4 -0.8 -2.9
H 0.5 -1.7 -1.6
H -2.2 -0.1 0.3
H -1.4 -1.1 1.6
H -1.4 -1.6 -0.1
H -1.0 0.7 2.5
H 0.6 0.7 2.7

Transition state (Å), 49 kcal/mol above it:
C 0.6 1.5 -1.5
C 0.3 0.1 -1.3
N 0.3 -0.8 -2.4
C -0.1 -0.4 -0.0
C -1.5 -0.9 0.1
O -0.7 1.3 1.5
N -0.4 1.0 2.7
C 0.8 -0.7 1.0
O 0.5 -1.1 2.1
Cl 2.5 -0.4 0.7
H 0.5 2.1 -0.6
H 0.8 1.9 -2.4
H 0.7 -0.4 -3.3
H 0.7 -1.7 -2.2
H -2.2 -0.1 -0.1
H -1.7 -1.4 1.0
H -1.7 -1.6 -0.8
H -0.1 -0.3 2.7
H 0.4 1.5 3.1

Product (Å), at +34 kcal/mol:
C 0.8 1.3 -1.9
C 0.6 -0.0 -1.5
N 0.8 -1.1 -2.4
C 0.1 -0.4 -0.2
C -1.4 -0.5 -0.0
O -2.2 1.5 2.8
N -1.2 1.0 3.1
C 1.0 -0.7 0.8
O 0.6 -1.1 2.1
Cl 2.7 -0.8 0.6
H 0.5 2.1 -1.2
H 1.1 1.5 -2.9
H 1.3 -0.9 -3.2
H 1.3 -1.9 -1.9
H -1.8 0.5 -0.0
H -1.7 -1.0 0.9
H -1.8 -1.0 -0.9
H -0.2 -0.6 2.3
H -0.7 1.6 3.8

Bond lengths, start to saddle to product (Å; atoms in order): C4–O6 1.41, 2.45, 4.27; N7–H18 1.01, 1.25, 2.00; O9–H18 3.94, 1.20, 0.97